Computed barriers and reaction energies (electronic energies, gas phase; relative to the pair in contact; products in contact; ±0.7 kcal/mol)

CS(=O)([O-])=C[Si:1](C)(Cl)[CH3:2].[OH2:3]>>CS(=O)([O-])=C[Si:1](C)(Cl)[OH:3].[CH4:2]
broken Si1–C2, O3–H4; formed Si1–O3, C2–H4
barrier 51 kcal/mol, ΔE = -22 kcal/mol